Computed reactions and their energies (gas phase, electronic energies; products apart; closed-shell steps only)

N=C1C=C=C2NC2O1

| product | reaction energy (eV) |
|---|---|
| N=C1C=C2[C]NC2O1 | -0.66 ± 0.02 |
| N=C(O)C=C=C1C=N1 | -0.99 ± 0.02 |

* * *

CONC(C)NCl

| product | reaction energy (eV) |
|---|---|
| CN/C=N/OC.Cl | -0.71 ± 0.02 |
| CONC(C)=N.Cl | -0.88 ± 0.02 |
| CC(=N)NCl.CO | -1.16 ± 0.02 |

* * *

CN=C=N[C@@H](N)[C@H](O)Br

| product | reaction energy (eV) |
|---|---|
| C/N=C(\Br)NC(N)C=O | -0.24 ± 0.03 |
| Br.CN=C=NC(N)C=O | 0.69 ± 0.03 |
| CNC#N.N=CC(O)Br | 0.59 ± 0.03 |
| CNC#N.N/C=C(\O)Br | 0.85 ± 0.03 |
| Br.CN=C=N/C(N)=C/O | 0.88 ± 0.03 |

* * *

COC(=C=N)C#CO

| product | reaction energy (eV) |
|---|---|
| COC(=C=CO)C#N | -1.66 ± 0.02 |
| COC(=C=[NH2+])C#C[O-] | -0.52 ± 0.02 |
| CO.N=C=C=C=C=O | 0.33 ± 0.09 |
| C=O.N=C=C=C=CO | 0.21 ± 0.03 |
| C=O.NC#CC#CO | 0.52 ± 0.02 |
| COC1=C(C=O)C1=N | -0.76 ± 0.03 |

* * *

C/C=N/CN1SCC1N

| product | reaction energy (eV) |
|---|---|
| C/C=N/CNSCC=N | -0.15 ± 0.03 |
| C[C@@H]1NCN2SC[C@@H]2N1 | -0.23 ± 0.03 |
| C=CNCN1SCC1N | 0.24 ± 0.03 |
| C/C=N/CN(C=N)SC | -0.43 ± 0.03 |

* * *

C=NN1CCCCC1N

| product | reaction energy (eV) |
|---|---|
| C=NNCCCCC=N | 0.75 ± 0.03 |
| C1CCN2NCNC2C1 | -0.02 ± 0.03 |
| [CH]NN1CCCCC1N | 1.75 ± 0.03 |